Isomers, calculated energies in kJ/mol (gas phase, no zero-point energy; best shapes found; ±3 kJ/mol)

isomer,energy
C#CC#CNCC,0
C=C=C=C1NC1C,42
C#CC1=CN1CC,162

isomer,energy
C=CCC(=C)/C(C)=N/N,0
C=C1C[C@@H](C)[C@]1(C)N=N,44
C#CCC(C)/C(C)=N/N,58

isomer,energy
C[C@@]1(F)C[C@H](Cl)CCO1,0
CC(=O)CC(Cl)CCF,29
C[C@@H](F)C[C@H](Cl)CC=O,48
C=C[C@@H](Cl)C[C@](C)(O)F,49
C/C(F)=C/C(Cl)CCO,91
C=C(F)CC(Cl)CCO,94
C=C(F)OCCC(C)Cl,107

isomer,energy
C[C@@H]1CCNC[C@@H]1/C=C/S,0
C=NCC(/C=C/S)C(C)C,66
C=NCC(CC=S)C(C)C,67
C=NC[C@@H]1[C@@H](CS)C1(C)C,88
CC(C)[C@@H]1CNC[C@H]1[C]S,194